Calculated reaction path (gas phase, no zero-point energy; machine-learned potential, ±1.8 kJ/mol)

C=CCC=C=S → S=C1C[C@H]2C[C@@H]12

Start (Å)
C 0.256 -0.203 -1.931
C 0.668 0.003 -0.683
C -0.014 0.923 0.281
C -0.518 0.218 1.522
C -0.591 -1.087 1.640
S -0.663 -2.638 1.764
H 0.783 -0.873 -2.594
H -0.623 0.295 -2.320
H 1.545 -0.517 -0.314
H 0.682 1.702 0.600
H -0.846 1.425 -0.216
H -0.855 0.814 2.361

Saddle point (Å), 114 kJ/mol above the start
C -0.075 -1.295 0.448
C -0.799 -0.139 0.722
C 0.028 1.103 0.673
C 0.511 0.859 -0.738
C 0.424 -0.443 -1.108
S 0.610 -1.456 -2.364
H 0.906 -1.424 0.888
H -0.598 -2.209 0.202
H -1.862 -0.087 0.531
H -0.553 2.017 0.768
H 0.830 1.113 1.414
H 0.878 1.624 -1.409

Product (Å), 14 kJ/mol from the start
C -0.084 -1.248 0.303
C -0.761 0.110 0.502
C 0.289 1.131 0.685
C -0.004 0.670 -0.734
C 0.576 -0.668 -0.951
S 1.384 -1.338 -2.174
H 0.579 -1.578 1.101
H -0.759 -2.055 0.024
H -1.799 0.272 0.745
H -0.044 2.140 0.879
H 1.230 0.861 1.145
H -0.306 1.368 -1.498

Changing bonds at start, saddle and product (Å; atoms numbered as listed): C1–C5 3.78, 1.84, 1.53; C2–C4 2.51, 2.20, 1.55